Computed activation energies (electronic energies, gas phase; relative to separate molecules; closed-shell steps only; from a machine-learned potential)

**C/C=C\C(C)=O.CN=[N+]=[N-]**

| product | barrier (kcal/mol) |
|---|---|
| CC(=O)[C@H]1[C@@H](C)N=NN1C | 18.2 ± 0.7 |
| CN=[N+]=NC(C)/C=C(/C)[O-] | 34.0 ± 0.7 |
| C/N=N/N1[C@@H](C(C)=O)[C@H]1C | 34.4 ± 0.7 |

* * *

**C/C=C/OC(C)=O**

| product | barrier (kcal/mol) |
|---|---|
| CC(=O)C(C)C=O | 58.1 ± 0.3 |
| C#CC.CC(=O)O | 62.0 ± 0.3 |
| C=C=O.CCC=O | 67.8 ± 0.3 |
| C/C=C/O.C=C=O | 75.6 ± 0.3 |
| C=C(O)O/C=C/C | 77.0 ± 0.3 |

* * *

**CC/C=C\C=C\OC(C)=O**

| product | barrier (kcal/mol) |
|---|---|
| C/C=C/C=C\COC(C)=O | 37.7 ± 0.4 |
| CC[C@H]1C=C[C@H]1OC(C)=O | 42.5 ± 0.4 |
| CC/C=C\C(C=O)C(C)=O | 52.7 ± 0.4 |
| C=C=O.CC/C=C\CC=O | 67.2 ± 0.4 |
| C=C/C=C\C(C)OC(C)=O | 68.1 ± 0.4 |
| C=C=O.CC/C=C\C=C\O | 73.8 ± 0.4 |
| C=C(O)O/C=C/C=C\CC | 77.6 ± 0.4 |

* * *

**C=C(C)C(=C)C.NO**

| product | barrier (kcal/mol) |
|---|---|
| C=C(C)C(C)(C)ON | 44.5 ± 0.6 |
| C=C(C)C(C)(C)NO | 49.9 ± 0.6 |
| C=C(C)C(C)CON | 58.0 ± 0.6 |
| C=C(C)C(C)CNO | 76.4 ± 0.6 |

* * *

**C=C(C)c1ccc(N)cc1.CC(=O)O**

| product | barrier (kcal/mol) |
|---|---|
| CC(=O)OC(C)(C)c1ccc(N)cc1 | 29.1 ± 1.0 |
| C=C(C)C1=CC=C(N)CC1OC(C)=O | 45.7 ± 1.0 |

* * *

**O=C(O)C/C=C/C=C/Br**

| product | barrier (kcal/mol) |
|---|---|
| C=CC/C=C/Br.O=C=O | 50.4 ± 0.6 |
| O[C@]12C[C@H]1C=C[C@@H](Br)O2 | 69.0 ± 0.6 |
| O=C(O)/C=C/C=C\CBr | 71.5 ± 0.6 |
| C/C=C/C=C/Br.O=C=O | 78.0 ± 0.7 |
| O=C(O)/C=C/C=C/CBr | 84.2 ± 0.6 |
| O[C@H]1CC=C=C[C@H](Br)O1 | 99.4 ± 0.7 |

* * *

**N=CC[SiH](N)COCN**

| product | barrier (kcal/mol) |
|---|---|
| C=N.N=CC[SiH](N)CO | 60.3 ± 0.6 |
| C#N.C[SiH](N)COCN | 100.3 ± 0.6 |

* * *

**C=C(C)C=O.C=[N+]=[N-]**

| product | barrier (kcal/mol) |
|---|---|
| CC1(C=O)CCN=N1 | 11.3 ± 0.6 |
| CC1(C=O)CN=NC1 | 14.2 ± 0.6 |
| C=C(C)C1CN=NO1 | 14.6 ± 0.6 |
| C=C(C)C1N=NCO1 | 20.1 ± 0.6 |
| C=NN1CC1(C)C=O | 28.4 ± 0.6 |
| C=NN1OC1C(=C)C | 36.8 ± 0.6 |
| C/C(=C\O)CC=[N+]=[N-] | 61.4 ± 0.6 |